Easiest reactions found, calculated (electronic energies, gas phase; reactants and products apart; closed-shell steps only; from a machine-learned potential)

Start: CO/C(SCCO)=C(\C)O

| product | barrier (kcal/mol) | reaction energy (kcal/mol) | kind |
|---|---|---|---|
| CO[C@]1([C@@H](C)O)OCCS1 | 56.9 ± 0.7 | -10.3 ± 0.7 |  |
| CCO.COC(=S)C(C)=O | 59.7 ± 2.1 | 3.2 ± 0.7 | loss of ethanol |
| CO[C@H]1SCCO[C@@]1(C)O | 70.8 ± 0.7 | -13.3 ± 0.7 |  |
| C=C=C(OC)SCCO.O | 92.7 ± 0.7 | 35.4 ± 0.7 | loss of water |

---

Start: C=COC1=CC(F)NC=C1

| product | barrier (kcal/mol) | reaction energy (kcal/mol) | kind |
|---|---|---|---|
| C=COc1ccncc1.F | 22.2 ± 0.7 | -8.8 ± 0.7 | loss of hydrogen fluoride |
| C=COC(/C=C/F)=C/C=N | 42.8 ± 0.7 | 24.1 ± 0.7 | ring opening |
| C=COC1=CC=NC(F)C1 | 59.3 ± 0.7 | 6.0 ± 0.7 | [1,5] hydrogen shift |
| CC=O.FC1C#CC=CN1 | 77.2 ± 0.7 | 66.1 ± 0.7 | loss of acetaldehyde |
| CC=O.FC1C=C=C=CN1 | 83.0 ± 0.7 | 75.9 ± 0.7 | loss of acetaldehyde |

---

Start: CC(=S)[C@](C)(O)[C@]1(C)C[C@@H]1C

| product | barrier (kcal/mol) | reaction energy (kcal/mol) | kind |
|---|---|---|---|
| C[C@H]1C[C@@]1(C)[C@@]1(C)O[C@]1(C)S | 47.0 ± 0.8 | 12.3 ± 0.8 |  |
| C[C@]1(O)[C@](C)(S)C[C@H]2C[C@]21C | 59.2 ± 0.8 | -12.0 ± 0.8 |  |
| C=C(S)[C@](C)(O)[C@]1(C)C[C@@H]1C | 60.2 ± 0.8 | 5.8 ± 0.8 | [1,3] hydrogen shift |
| C=C(C(C)=S)[C@]1(C)C[C@@H]1C.O | 69.2 ± 0.8 | 10.5 ± 0.8 | loss of water |
| C=CC(C)(C)C(C)(O)C(C)=S | 85.0 ± 0.8 | -4.5 ± 0.8 |  |
| C.CC(=S)C(=O)[C@]1(C)C[C@@H]1C | 87.9 ± 0.8 | 6.1 ± 0.8 | loss of methane |

---

Start: CC(C)C#CC(=S)CC(C)N

| product | barrier (kcal/mol) | reaction energy (kcal/mol) | kind |
|---|---|---|---|
| CC(C)C#C[C@]1(S)C[C@@H](C)N1 | 66.2 ± 0.8 | 12.4 ± 0.8 |  |
| CC(C)[C@H]1N[C@@H](C)CC2=C1S2 | 80.3 ± 2.2 | 14.9 ± 0.8 |  |

---

Start: CCON(C)CC(C)(C)Cl

| product | barrier (kcal/mol) | reaction energy (kcal/mol) | kind |
|---|---|---|---|
| C=C(C)CN(C)OCC.Cl | 50.2 ± 0.7 | 19.5 ± 0.7 | loss of hydrogen chloride |
| C/N=C/C(C)(C)Cl.CCO | 56.0 ± 0.7 | -19.8 ± 0.7 | loss of ethanol |
| C=NCC(C)(C)Cl.CCO | 60.9 ± 0.7 | -17.4 ± 0.7 | loss of ethanol |

---

Start: CC(Br)(CCl)N=S

| product | barrier (kcal/mol) | reaction energy (kcal/mol) | kind |
|---|---|---|---|
| C/C(CCl)=N/SBr | 25.7 ± 2.1 | -22.5 ± 2.1 | [1,3] shift of a group |
| C/[N+]([S-])=C(\Br)CCl | 58.6 ± 2.1 | -2.7 ± 2.1 | [1,2] shift of a group |

---

Start: NSOC(=O)O.O=C1[C@H]2C[C@@]12Cl

| product | barrier (kcal/mol) | reaction energy (kcal/mol) | kind |
|---|---|---|---|
| NSOC(=O)O[C@@]1(O)[C@H]2C[C@]21Cl | 26.3 ± 0.8 | -4.7 ± 0.8 | addition |
| N=S.O=C(O)OC(=O)[C@H]1C[C@@H]1Cl | 28.6 ± 0.8 | -15.9 ± 2.2 |  |

---

Start: CO[C@H]1N(C)[C@]1(Br)CN

| product | barrier (kcal/mol) | reaction energy (kcal/mol) | kind |
|---|---|---|---|
| C/N=C(\CN)C(Br)OC | 37.4 ± 0.7 | -13.4 ± 0.6 |  |
| CBr.COC1N=C1CN | 60.7 ± 0.8 | 19.3 ± 0.6 | loss of bromomethane |
| C=N[C@H](OC)[C@@H](Br)CN | 63.8 ± 2.1 | -15.3 ± 0.6 |  |
| CN(C)C(Br)(C=O)CN | 70.3 ± 0.6 | -27.8 ± 0.6 |  |